[R]c1ccco1 with phosphaethene (addition): computed barriers against R (electronic energies, gas phase; relative to separate molecules; lowest routes found; ±0.7 kcal/mol)

R = 4-fluorophenyl: C=P.Fc1ccc(-c2ccco2)cc1 → C=PC1(c2ccc(F)cc2)CC=CO1

| R | barrier (kcal/mol) | reaction energy (kcal/mol) |
|---|---|---|
| dihydroxyboryl | 48.1 | -2.8 |
| methylthio | 33.5 | -9.4 |
| methoxy | 36.8 | -10.6 |
| silyl | 41.4 | -3.9 |
| 4-fluorophenyl | 37.8 | -3.7 |
| 2-furyl | 38.0 | -3.6 |
| cyano | 43.0 | -5.8 |
| methylsulfinyl | 31.9 | -13.2 |